Calculated barriers (electronic energies, gas phase; relative to separate molecules)

From CC(=O)CS.Nc1ccccc1
- CC(O)(CS)Nc1ccccc1: barrier 33 ± 1 kcal/mol
- C[C@](O)(CS)[C@H]1C=CC=CC1=N: barrier 40 ± 1 kcal/mol
- CC(=O)CSC1(N)C=CC=CC1: barrier 42 ± 1 kcal/mol
- C=C(CS)OC1(N)C=CC=CC1: barrier 51 ± 1 kcal/mol
- C/C(=C/S)OC1CC=CC=C1N: barrier 53 ± 1 kcal/mol
- C=C(CS)OC1C=C(N)C=CC1: barrier 55 ± 1 kcal/mol
- C[C@H](CS)O[C@H]1C=CC=CC1=N: barrier 66 ± 1 kcal/mol
- NC1=CCC=CC1CC(=O)CS: barrier 73 ± 1 kcal/mol

From FC(F)(F)OCS.Nc1ccccc1
- NC1(SCOC(F)(F)F)C=CCC=C1: barrier 40 ± 1 kcal/mol
- NC1=CC(SCOC(F)(F)F)CC=C1: barrier 43 ± 1 kcal/mol
- NC1=CC=CC(SCOC(F)(F)F)C1: barrier 50 ± 1 kcal/mol
- N[C@@H]1C=C[C@@H](SCOC(F)(F)F)C=C1: barrier 54 ± 1 kcal/mol
- N[C@H]1C=CC=C[C@@H]1[C@H](S)OC(F)(F)F: barrier 109 ± 1 kcal/mol

From Nc1ccccc1.O=C(O)CS
- NC1=CC(OC(=O)CS)CC=C1: barrier 39 ± 1 kcal/mol
- N[C@H]1C=CC=C[C@@H]1OC(=O)CS: barrier 59 ± 1 kcal/mol

From Nc1ccccc1.SCC1CC1
- NC1(SCC2CC2)C=CCC=C1: barrier 42 ± 1 kcal/mol
- SCCCCNc1ccccc1: barrier 89 ± 2 kcal/mol

From Nc1ccccc1.SCS
- NC1(SCS)C=CCC=C1: barrier 40 ± 1 kcal/mol
- NC1(SCS)C=CC=CC1: barrier 42 ± 1 kcal/mol
- NC1=CC=CC(SCS)C1: barrier 50 ± 1 kcal/mol
- N[C@@H]1C=C[C@@H](SCS)C=C1: barrier 53 ± 1 kcal/mol
- N[C@H]1C=CC=C[C@@H]1SCS: barrier 69 ± 2 kcal/mol
- NC1=CC(C(S)S)C=CC1: barrier 69 ± 1 kcal/mol

From B.CC(C)CS
- BCC(C)CS.[H][H]: barrier 18 ± 1 kcal/mol